Calculated barriers (gas phase, no zero-point energy; relative to separate molecules; closed-shell steps only; ±0.6 kcal/mol)

Start: C[C@@]1(C(=O)O)C=CC[C@@H](O)N1

| product | barrier (kcal/mol) | kind |
|---|---|---|
| CC(N)(/C=C\CC=O)C(=O)O | 43.6 |  |
| CC1=CCCC(O)N1.O=C=O | 49.9 | loss of carbon dioxide |
| CC1(C(=O)O)C=CCC=N1.O | 54.0 | loss of water |
| C[C@]12N[C@H](O)C=C[C@H]1C2(O)O | 61.2 |  |
| CC1=NC(O)CC=C1.O.[C-]#[O+] | 65.0 |  |
| C[C@@]1(C(=O)O)C=C[CH-][C@@H](O)[NH2+]1 | 65.6 | hydrogen shift |
| C[C@@]12C[C@@H](C[C@@H](O)N1)OC2=O | 75.5 |  |
| C[C@@]1(C(=O)O)C[C@@H]2C[C@H](N1)O2 | 80.8 |  |
| C/C=C\C(C)(/N=C/O)C(=O)O | 102.3 |  |

* * *

Start: CC=C=NCN.OCOC#CF

| product | barrier (kcal/mol) | kind |
|---|---|---|
| C=CC(=N\CN)/C(=C/F)OCO | 35.8 | addition |

* * *

Start: C=C(C)COC(=O)Cl

| product | barrier (kcal/mol) | kind |
|---|---|---|
| C=C1COC(O)(Cl)C1 | 61.7 |  |
| CC1(CC(=O)Cl)CO1 | 63.6 |  |
| CC(C=O)CC(=O)Cl | 66.7 |  |
| CC1=CC(O)(Cl)OC1 | 77.5 |  |
| C=C1COC(Cl)OC1 | 80.7 |  |
| CC1=COC(O)(Cl)C1 | 83.5 |  |

* * *

Start: C=C(CBr)CC(C)N

| product | barrier (kcal/mol) | kind |
|---|---|---|
| C=C(C)CBr.CC=N | 52.1 |  |
| C=C(C)CBr.C=CN | 58.7 |  |
| C=C(/C=C/C)CBr.N | 66.1 | loss of ammonia |
| Br.C=C1CCC(N)C1 | 71.5 | loss of hydrogen bromide |
| C=CCC(=C)CBr.N | 73.2 | loss of ammonia |
| N[C@@H]1CC[C@H](CBr)C1 | 105.7 |  |